Calculated relative energies of isomers, kcal/mol (gas phase, electronic energies; best shapes found; from a machine-learned potential)

isomer,energy
O=C(Cl)C1CNCS1,0
O=C1CNCSC1Cl,10 ± 1
O/C(Cl)=C\CNC=S,18 ± 1
C=NCC(S)C(=O)Cl,18 ± 1
O/C(Cl)=C1\CNCS1,18 ± 1
O=C=CSCNCCl,28 ± 1
O[C@]1(Cl)[C@@H]2CN1CS2,33 ± 1

isomer,energy
C[C@H](Br)[C@H](N)/C=N/S,0
C[C@@H](CN=S)[C@@H](N)Br,13 ± 2
C[C@H](Br)[C@H](N)CN=S,16 ± 2
NC(CCBr)CN=S,17 ± 2
CC(Br)C(=[NH2+])CN[S-],20 ± 2